Isomers, calculated energies in kcal/mol (gas phase, no zero-point energy; best shapes found; machine-learned potential, ±0.6 kcal/mol)

CC(C)=C(C)/C(C)=C\N  0
C/C(C=N)=C(\C)C(C)C  0
C=C(C)/C(C)=C(/C)CN  9
CC1=C(C)C(C)(CN)C1  9

---

CPN1CNC=N1  0
C/P=[N+]1\CNC[N-]1  17
CP[NH+]1CN=C[N-]1  22
[C-]#[N+]N(CN)PC  25